Isomers, calculated energies in kcal/mol (electronic energies, gas phase; best shapes found; ±0.6 kcal/mol)

| isomer | energy |
|---|---|
| OCCC1([SiH3])NC[SiH2]O1 | 0 |
| NC[SiH2]O/C([SiH3])=C/CO | 13 |
| NC[SiH2]O[C@@H]([SiH3])[C@@H]1CO1 | 26 |

---

| isomer | energy |
|---|---|
| C=CC(=C)C(=C)CC=O | 0 |
| C=C1CC2=C1COCC2 | 10 |
| C=C=C1COCCC1=C | 12 |
| C=C=C1CO[C@@H]2C[C@]12C | 22 |
| C#CC(=C)C(=C)CCO | 23 |
| C=C=C(CO)C(=C)C=C | 23 |

---

| isomer | energy |
|---|---|
| NC(=O)CCCl | 0 |
| N=C(O)CCCl | 12 |
| N/C(O)=C/CCl | 21 |

---

| isomer | energy |
|---|---|
| CC(C)C1CN=NN1 | 0 |
| CC(C)C(N)C=[N+]=[N-] | 8 |
| CC(C)C1CN=[NH+][N-]1 | 16 |
| CC(C)C/C=N\N=N | 19 |

---

| isomer | energy |
|---|---|
| OCCSC1CCNS1 | 0 |
| C=NSC(C)SCCO | 11 |
| C=CC(SN)SCCO | 12 |

---

| isomer | energy |
|---|---|
| C[C@@H](O)[C@@H](C)C(=N)Br | 0 |
| C[C@H](C(=N)Br)[C@@H](C)O | 1 |
| C/C(=C(/N)Br)C(C)O | 9 |

---

| isomer | energy |
|---|---|
| C=C1CP(C)CO1 | 0 |
| C=PCOC(=C)C | 25 |
| C=C=CP(C)CO | 27 |
| C#CCP(C)CO | 28 |
| C1CP2C[OH+][C-]1C2 | 66 |

---

| isomer | energy |
|---|---|
| C=C=N/C(C)=C/CO | 0 |
| C=C/N=C(\C)C1CO1 | 3 |
| C=C(/N=C\C)C1CO1 | 6 |
| C=C=N/C(C)=C/OC | 6 |
| C[C@@]1([C@H]2CO2)CC=N1 | 10 |

---

| isomer | energy |
|---|---|
| C[C@@H]1CP(N)[C@@H](O)N1C | 0 |
| CNC(C)CP(=[NH2+])=C[O-] | 11 |
| C=CCP(N)C(O)NC | 19 |
| C=C(C)N(C)C(O)PN | 24 |
| CC(C)N(C)C(O)P=N | 30 |

---

| isomer | energy |
|---|---|
| C/C=C(/OC)C(C)Cl | 0 |
| CC/C(C)=C(/Cl)OC | 2 |
| COC1(Cl)[C@@H](C)[C@@H]1C | 9 |